Computed reactions and their energies (electronic energies, gas phase; reactants and products apart; closed-shell steps only; ±2 kJ/mol)

N[CH:3]1C[C:4](O)=N1.O=c1cc[n:1][n:2]o1>>N[C:3]1=N[C:4](O)([N:1]2C=CC(=O)O[NH:2]2)C1
broken C3–H5; formed N1–C4, N2–H5
energy change -61 kJ/mol

NC1[CH2:5]C(O)=[N:6]1.O=c1[cH:1][cH:2]n[n:3][o:4]1>>N[C@@H]1[CH:5]=C(O)[N:6]1[C@H:2]([N+]#[N:3])[CH2:1]C(=O)[O-:4]
broken N3–O4, C5–H7; formed C1–H7, C2–N6
energy change 12 kJ/mol

CC1OC[CH2:1][C:2]1(F)[F:3]>>CC1OC[CH:1]=[C:2]1F.[FH:3]
broken C1–H4, C2–F3; formed F3–H4
energy change 101 kJ/mol

FC1(F)CC[O:3][CH:2]1[CH3:1]>>FC(F)(CC[OH:3])[CH:2]=[CH2:1]
broken C1–H4, C2–O3; formed O3–H4
energy change 52 kJ/mol

C[CH:1]1OCC[C:2]1(F)[F:3]>>C[C:1]1=[C:2](F)CCO1.[FH:3]
broken C1–H4, C2–F3; formed F3–H4
energy change 94 kJ/mol

CC1C(F)(F)[CH2:3][CH2:2][O:1]1>>CC(C(F)(F)[CH:3]=[CH2:2])[OH:1]
broken O1–C2, C3–H4; formed O1–H4
energy change 41 kJ/mol

C[CH:1]1OCC[C:2]1(F)[F:3]>>C[C@:1]1([F:3])OCC[C@H:2]1F
broken C1–H4, C2–F3; formed C1–F3, C2–H4
energy change -5 kJ/mol

C[CH:1]1C(F)(F)C[CH2:3][O:2]1>>C[CH2:1]C(F)(F)C[CH:3]=[O:2]
broken C1–O2, C3–H4; formed C1–H4
energy change -8 kJ/mol